Substituent effects on [R]C=C with hydroxyborane (addition), computed (electronic energies, gas phase; relative to separate molecules; closed-shell steps only; lowest routes found; ±0.5 kcal/mol)

R = trimethylsilyl: BO.C=C[Si](C)(C)C → BOC(C)[Si](C)(C)C

| R | barrier (kcal/mol) | reaction energy (kcal/mol) |
|---|---|---|
| 2-oxopropyl | 48.4 | -18.4 |
| methyl | 48.9 | -17.9 |
| allyl | 49.1 | -18.7 |
| trimethylsilyl | 49.5 | -12.8 |
| fluoro | 50.7 | -23.6 |
| carbamoyl | 52.4 | -17.3 |
| cyanomethyl | 53.1 | -17.8 |
| difluoromethyl | 55.0 | -17.8 |